[R]C=O with acetic acid (addition): calculated barriers for 7 substituents R (gas phase, no zero-point energy; relative to separate molecules; lowest routes found; machine-learned potential)

R = amino: CC(=O)O.NC=O → C=C(O)OC(N)O

barrier, reaction energy (kcal/mol)
formyl: 34.9 ± 0.3, +12.3 ± 0.3
H: 35.3 ± 0.3, +11.4 ± 0.2
chloromethyl: 36.6 ± 0.6, +13.1 ± 0.6
allyl: 38.4 ± 0.4, +14.8 ± 0.4
2-hydroxyethyl: 40.2 ± 0.4, +18.1 ± 0.4
4-fluorophenyl: 40.5 ± 0.9, +20.2 ± 0.9
amino: 42.3 ± 0.5, +28.5 ± 0.5